Calculated relative energies of isomers, kcal/mol (gas phase, no zero-point energy; best shapes found; ±0.6 kcal/mol)

O=C1SCNC=C1O  0.0
O=C1CNCSC1=O  5.5
O=C1CNCOC1=S  14.8
O=C1SCN2CC12O  15.8
C=NCSC(=O)C=O  23.8
C=[NH+]CC(=O)C([O-])=S  36.0
C=NCSC(O)=C=O  42.9

C[C@H]1CC(=S)[C@H]1CBr  0.0
C=C(S)/C(=C/C)CBr  0.5
CC(C)C(=C=S)CBr  1.0
C=C(S)C(=C)C(C)Br  2.1
CC1CC(S)=C1CBr  4.1